Calculated reactions and barriers (electronic energies, gas phase; reactants and products apart; closed-shell steps only)

reactant: C(=[CH2:3])[OH:4].c1csc([CH:1]=[O:2])c1
product: C([CH2:3][CH:1](c1cccs1)[OH:2])=[O:4]
bonds: broken O4-H5; formed C1-C3, O2-H5
barrier: 0.71 ± 0.03 eV
reaction energy: -0.88 ± 0.03 eV

reactant: O=C[c:1]1cc[cH:2]s1.O[CH:4]=[CH2:3]
product: O=C[C@:1]12C=C[C@H:2](S1)[CH2:3][C@H:4]2O
bonds: formed C1-C4, C2-C3
barrier: 1.44 ± 0.03 eV
reaction energy: -0.07 ± 0.03 eV

reactant: C(=[CH2:3])[OH:4].O=Cc1c[cH:1][cH:2]s1
product: O=CC1=C[CH2:1][CH:2]([CH2:3]C=[O:4])S1
bonds: broken O4-H5; formed C1-H5, C2-C3
barrier: 1.67 ± 0.03 eV
reaction energy: -0.43 ± 0.03 eV

reactant: C(=[CH2:3])[OH:4].O=Cc1c[cH:1][cH:2]s1
product: O=CC1=C[CH:1]([CH2:3]C=[O:4])[CH2:2]S1
bonds: broken O4-H5; formed C1-C3, C2-H5
barrier: 1.71 ± 0.03 eV
reaction energy: -0.47 ± 0.03 eV

reactant: C(=[CH2:3])[OH:4].O=C[c:1]1scc[cH:2]1
product: O=C[C:1]1([CH2:3]C=[O:4])SC=C[CH2:2]1
bonds: broken O4-H5; formed C1-C3, C2-H5
barrier: 1.74 ± 0.03 eV
reaction energy: -0.36 ± 0.03 eV

reactant: C(=[CH2:3])[OH:4].[CH2:1]=[O:2]
product: C([CH2:3][CH2:1][OH:2])=[O:4]
bonds: broken O4-H5; formed C1-C3, O2-H5
barrier: 0.51 ± 0.01 eV
reaction energy: -1.27 ± 0.01 eV

reactant: C(=[CH2:3])[OH:4].[CH2:1]=[O:2]
product: C([CH2:3][O:2][CH3:1])=[O:4]
bonds: broken O4-H5; formed C1-H5, O2-C3
barrier: 1.96 ± 0.01 eV
reaction energy: -0.65 ± 0.01 eV

reactant: C(=[CH2:3])[OH:4].CC(C)[CH:1]=[O:2]
product: CC(C)[CH:1]([OH:2])[CH2:3]C=[O:4]
bonds: broken O4-H5; formed C1-C3, O2-H5
barrier: 0.65 ± 0.01 eV
reaction energy: -1.05 ± 0.01 eV

reactant: C=C[OH:3].CC(C)[CH:1]=[O:2]
product: C=C[O:3][CH:1](C(C)C)[OH:2]
bonds: broken O3-H4; formed C1-O3, O2-H4
barrier: 1.49 ± 0.01 eV
reaction energy: -0.53 ± 0.01 eV

reactant: O[CH:1]=[O:2].[OH2:3]
product: O[CH:1]([OH:2])[OH:3]
bonds: broken O3-H4; formed C1-O3, O2-H4
barrier: 1.80 ± 0.01 eV
reaction energy: 0.06 ± 0.01 eV

reactant: O=[CH:1]O.[OH2:2]
product: O=[C:1](O)[OH:2].[H:3][H:4]
bonds: broken C1-H3, O2-H4; formed C1-O2, H3-H4
barrier: 3.48 ± 0.01 eV
reaction energy: 0.22 ± 0.01 eV

reactant: O[B:2](O)C=[O:1].[OH2:3]
product: O[B-:2](O)(C=[OH+:1])[OH:3]
bonds: broken O3-H4; formed O1-H4, B2-O3
barrier: 0.49 ± 0.02 eV
reaction energy: 0.47 ± 0.02 eV

reactant: OB(O)[CH:1]=[O:2].[OH2:3]
product: OB(O)[CH:1]([OH:2])[OH:3]
bonds: broken O3-H4; formed C1-O3, O2-H4
barrier: 1.65 ± 0.02 eV
reaction energy: -0.46 ± 0.02 eV

reactant: O=[CH:1][B:2](O)O.[OH2:3]
product: O=[CH2:1].O[B:2](O)[OH:3]
bonds: broken C1-B2, O3-H4; formed C1-H4, B2-O3
barrier: 1.80 ± 0.02 eV
reaction energy: -0.64 ± 0.02 eV

reactant: O=[CH:1][B:2](O)O.[OH2:3]
product: O=[CH:1][OH:3].O[BH:2]O
bonds: broken C1-B2, O3-H4; formed C1-O3, B2-H4
barrier: 3.21 ± 0.02 eV
reaction energy: -0.24 ± 0.02 eV

reactant: FC[CH:1]=[O:2].[OH2:3]
product: FC[CH:1]([OH:2])[OH:3]
bonds: broken O3-H4; formed C1-O3, O2-H4
barrier: 1.51 ± 0.02 eV
reaction energy: -0.57 ± 0.02 eV

reactant: O=C[CH2:1][F:2].[OH2:3]
product: O=C[CH2:1][OH:3].[FH:2]
bonds: broken C1-F2, O3-H4; formed C1-O3, F2-H4
barrier: 2.77 ± 0.02 eV
reaction energy: -0.17 ± 0.02 eV

reactant: Clc1ccc(C=[O:1])[cH:2]c1.[OH2:3]
product: ClC1=C[CH:2]([OH:3])/C(=C\[OH:1])C=C1
bonds: broken O3-H4; formed O1-H4, C2-O3
barrier: 1.76 ± 0.03 eV
reaction energy: 0.96 ± 0.03 eV

reactant: O=C[c:1]1ccc(Cl)c[cH:2]1.[OH2:3]
product: O=C[C@@H:1]1C=CC(Cl)=C[C@H:2]1[OH:3]
bonds: broken O3-H4; formed C1-H4, C2-O3
barrier: 2.99 ± 0.03 eV
reaction energy: 1.07 ± 0.03 eV

reactant: O=C[c:1]1cc[c:2](Cl)cc1.[OH2:3]
product: O=C[C@@H:1]1C=C[C@@:2](Cl)([OH:3])C=C1
bonds: broken O3-H4; formed C1-H4, C2-O3
barrier: 3.08 ± 0.03 eV
reaction energy: 1.06 ± 0.03 eV

reactant: O=Cc1ccc(Cl)[cH:2][cH:1]1.[OH2:3]
product: O=CC1=CC=C(Cl)[CH:2]([OH:3])[CH2:1]1
bonds: broken O3-H4; formed C1-H4, C2-O3
barrier: 3.13 ± 0.03 eV
reaction energy: 0.78 ± 0.03 eV

reactant: O=Cc1cc[c:1](Cl)[cH:2]c1.[OH2:3]
product: O=CC1=C[CH2:2][C:1](Cl)([OH:3])C=C1
bonds: broken O3-H4; formed C1-O3, C2-H4
barrier: 3.15 ± 0.03 eV
reaction energy: 0.68 ± 0.03 eV

reactant: O=C[c:1]1ccc(Cl)c[cH:2]1.[OH2:3]
product: O=C[C:1]1([OH:3])C=CC(Cl)=C[CH2:2]1
bonds: broken O3-H4; formed C1-O3, C2-H4
barrier: 3.27 ± 0.03 eV
reaction energy: 0.97 ± 0.03 eV

reactant: C[Si:3](C)([CH:1]=[O:2])[CH3:4].[OH2:5].[OH2:6]
product: C[Si:3](C)([CH2:4][CH2:1][OH:2])[OH:6].[OH2:5]
bonds: broken C1-Si3, C4-H7, O5-H8, O6-H9; formed C1-C4, C1-H7, O2-H8, Si3-O6, O5-H9
barrier: 2.84 ± 0.03 eV
reaction energy: -1.96 ± 0.02 eV

reactant: C1CC([CH:1]=[O:2])C1.[OH2:3]
product: C1CC([CH:1]([OH:2])[OH:3])C1
bonds: broken O3-H4; formed C1-O3, O2-H4
barrier: 1.59 ± 0.01 eV
reaction energy: -0.46 ± 0.01 eV

reactant: O=[CH:1]C1CCC1.[OH2:2]
product: O=[C:1](C1CCC1)[OH:2].[H:3][H:4]
bonds: broken C1-H3, O2-H4; formed C1-O2, H3-H4
barrier: 2.88 ± 0.01 eV
reaction energy: -0.11 ± 0.01 eV

reactant: O=[CH:1][CH:2]1CCC1.[OH2:3]
product: C1C[CH2:2]C1.O=[CH:1][OH:3]
bonds: broken C1-C2, O3-H4; formed C1-O3, C2-H4
barrier: 3.13 ± 0.01 eV
reaction energy: -0.32 ± 0.01 eV

reactant: C1C[CH:3]([CH:1]=[O:2])C1.[OH2:4]
product: C1C[CH:3]([OH:4])C1.[CH:1][OH:2]
bonds: broken C1-C3, O4-H5; formed O2-H5, C3-O4
barrier: 5.09 ± 0.01 eV
reaction energy: 3.21 ± 0.01 eV

reactant: O=[CH:1][SH:2].[OH2:3]
product: O=[CH:1][OH:3].[SH2:2]
bonds: broken C1-S2, O3-H4; formed C1-O3, S2-H4
barrier: 1.71 ± 0.01 eV
reaction energy: -0.31 ± 0.01 eV

reactant: C=CC[CH:1]=[O:2].[OH2:3]
product: C=CC[CH:1]([OH:2])[OH:3]
bonds: broken O3-H4; formed C1-O3, O2-H4
barrier: 1.48 ± 0.01 eV
reaction energy: -0.55 ± 0.01 eV

reactant: O=CC[CH:1]=[CH2:2].[OH2:3]
product: O=CC[CH:1]([CH3:2])[OH:3]
bonds: broken O3-H4; formed C1-O3, C2-H4
barrier: 2.35 ± 0.01 eV
reaction energy: -0.79 ± 0.01 eV

reactant: O=CC[CH:1]=[CH2:2].[OH2:3]
product: O=CC[CH2:1][CH2:2][OH:3]
bonds: broken O3-H4; formed C1-H4, C2-O3
barrier: 2.41 ± 0.01 eV
reaction energy: -0.61 ± 0.01 eV

reactant: C([CH:1]=[O:2])[CH:3]=[CH2:4].[OH2:5]
product: C1[CH:1]([OH:5])[O:2][CH2:4][CH2:3]1
bonds: broken O5-H6; formed C1-O5, O2-C4, C3-H6
barrier: 2.87 ± 0.02 eV
reaction energy: -0.89 ± 0.01 eV

reactant: C(C=[CH2:2])=[O:1].[OH2:3]
product: C(=C/[CH2:2][OH:3])/[OH:1]
bonds: broken O3-H4; formed O1-H4, C2-O3
barrier: 1.17 ± 0.01 eV
reaction energy: -0.19 ± 0.01 eV

reactant: O=C[CH:1]=[CH2:2].[OH2:3]
product: O=C[CH2:1][CH2:2][OH:3]
bonds: broken O3-H4; formed C1-H4, C2-O3
barrier: 2.24 ± 0.01 eV
reaction energy: -0.51 ± 0.01 eV

reactant: O=C[CH:1]=[CH2:2].[OH2:3]
product: O=C[CH:1]([CH3:2])[OH:3]
bonds: broken O3-H4; formed C1-O3, C2-H4
barrier: 2.52 ± 0.01 eV
reaction energy: -0.60 ± 0.01 eV